Easiest reactions found, calculated (gas phase, electronic energies; products apart; closed-shell steps only)

From C#CN(SC(=C)Cl)C(N)=O

| product | reaction energy (kcal/mol) | barrier (kcal/mol) | kind |
|---|---|---|---|
| NC(=O)N=C=CCC(=S)Cl | -27.5 ± 0.7 | 19.3 ± 0.7 | [3,3] sigmatropic shift |
| C#C/N=C(/N)OCC(=S)Cl | 5.2 ± 0.7 | 40.2 ± 0.7 | [3,3] sigmatropic shift |
| C=C=NSC(=C)Cl.N=C=O | 3.0 ± 0.7 | 50.7 ± 0.7 | loss of isocyanic acid |
| C=C=S.NC(=O)N=C=CCl | 6.9 ± 0.7 | 58.8 ± 0.7 |  |

From NC(=S)[C@H]1CC[C@H]1O

| product | reaction energy (kcal/mol) | barrier (kcal/mol) | kind |
|---|---|---|---|
| N/C(S)=C1/CCC1O | 17.1 ± 0.6 | 60.2 ± 0.6 | [1,3] hydrogen shift |
| C=C.NC(=S)/C=C\O | 12.2 ± 0.6 | 70.5 ± 2.1 | retro-[2+2] cycloaddition |
| NC(=S)C1C=CC1.O | 20.0 ± 0.6 | 74.0 ± 0.6 | loss of water |
| CCC(C=O)C(N)=S | -11.7 ± 0.6 | 75.1 ± 0.6 |  |
| N=C=S.OC1CCC1 | 20.2 ± 0.6 | 94.5 ± 0.7 |  |